Calculated start, saddle point and product (gas phase, electronic energies; from a machine-learned potential, ±0.7 kcal/mol)

CO[C@H]1C=C[C@H](CN)C=C1 → C=O.NCC1C=CC=CC1 (loss of formaldehyde)

Reactant (Å):
C -1.009 1.036 -0.152
C -0.398 0.846 1.018
C 0.608 -0.233 1.267
C 1.001 -0.939 0.007
C 0.396 -0.756 -1.167
C -0.724 0.220 -1.378
C 0.071 -1.242 2.310
N -1.127 -1.969 1.930
O -0.489 1.048 -2.517
C 0.650 1.877 -2.395
H -1.745 1.822 -0.269
H -0.658 1.472 1.864
H 1.504 0.215 1.712
H 1.802 -1.666 0.088
H 0.713 -1.310 -2.042
H -1.626 -0.329 -1.660
H 0.857 -1.968 2.526
H -0.134 -0.707 3.238
H -1.879 -1.319 1.734
H -0.965 -2.480 1.072
H 0.556 2.571 -1.556
H 0.717 2.442 -3.321
H 1.563 1.292 -2.262

Transition state (Å), 46.5 kcal/mol above it:
C -0.261 -1.283 -1.072
C 0.874 -0.580 -0.947
C 0.981 0.592 -0.022
C -0.192 0.632 0.929
C -1.449 0.181 0.506
C -1.445 -0.956 -0.282
C 1.105 1.915 -0.819
N 0.020 2.232 -1.731
O -1.056 -2.232 1.249
C -0.012 -1.838 1.909
H -0.314 -2.132 -1.739
H 1.740 -0.830 -1.549
H 1.903 0.502 0.561
H -0.153 1.418 1.677
H -2.341 0.445 1.056
H -2.373 -1.445 -0.533
H 2.031 1.874 -1.396
H 1.210 2.737 -0.110
H -0.087 1.488 -2.409
H -0.856 2.273 -1.226
H 0.968 -2.214 1.588
H 0.117 -0.559 1.691
H -0.133 -1.758 2.995

Product (Å), at 8.5 kcal/mol:
C -0.043 -1.106 -1.155
C 1.111 -0.467 -0.913
C 1.181 0.726 0.003
C 0.059 0.707 1.052
C -1.244 0.152 0.548
C -1.277 -0.714 -0.475
C 1.196 2.023 -0.830
N 0.019 2.305 -1.638
O -1.493 -3.708 1.753
C -0.780 -2.758 1.953
H -0.077 -1.925 -1.861
H 2.012 -0.754 -1.439
H 2.137 0.702 0.533
H -0.088 1.715 1.447
H -2.155 0.420 1.066
H -2.214 -1.147 -0.799
H 2.062 1.996 -1.494
H 1.347 2.863 -0.149
H -0.182 1.513 -2.237
H -0.792 2.421 -1.046
H 0.133 -2.579 1.364
H 0.374 0.099 1.909
H -1.008 -2.020 2.739

Changing bonds at start, saddle and product (Å; atoms numbered as listed): C6–O9 1.43, 2.03, 3.74; C10–H21 1.09, 1.10, 1.10; C2–H21 3.24, 3.02, 3.26